Computed barriers for different R in [R]C(O)(O)CCF (loss of water) (gas phase, electronic energies; products apart; lowest routes found; ±0.02 eV)

R = fluoromethyl: OC(O)(CF)CCF → O.O=C(CF)CCF

barrier, reaction energy (eV)
- methylthio  1.77  -0.08
- methyl  1.90  0.43
- vinyl  1.97  0.34
- chloro  2.01  0.27
- aminomethyl  2.05  0.48
- fluoromethyl  2.09  0.55
- difluoromethyl  2.17  0.57